Calculated reactions (gas phase, electronic energies; products apart; closed-shell steps only; machine-learned potential, ±0.6 kcal/mol)

reactant: C[Si:1](C)(C(S)S)[CH2:2][O:3][NH2:4]
product: C[Si:1](C)(C(S)S)[O:3][CH2:2][NH2:4]
bonds: broken Si1-C2, O3-N4; formed Si1-O3, C2-N4
barrier: 45.0 kcal/mol
reaction energy: -69.7 kcal/mol

reactant: C[Si:1](C)(C(S)S)[CH2:2][O:3][NH2:4]
product: C[Si:1](C)(C(S)S)[NH2:4].[CH2:2]=[O:3]
bonds: broken Si1-C2, O3-N4; formed Si1-N4
barrier: 46.1 kcal/mol
reaction energy: -43.0 kcal/mol

reactant: C[Si](C)(CON)[CH:1]([SH:2])[SH:3]
product: C[Si](C)(CON)[CH:1]=[S:2].[SH2:3]
bonds: broken C1-S3, S2-H4; formed S3-H4
barrier: 47.6 kcal/mol
reaction energy: 22.6 kcal/mol

reactant: C[Si](C)(C(S)S)[CH2:1][O:2][NH2:3]
product: C[Si](C)(C(S)S)[CH:1]=[O:2].[NH3:3]
bonds: broken C1-H4, O2-N3; formed N3-H4
barrier: 62.8 kcal/mol
reaction energy: -26.3 kcal/mol